Loss of acetone, calculated (gas phase, no zero-point energy; products apart; closed-shell steps only; ±3 kJ/mol)

(barrier, reaction energy; kJ/mol)
C=C(C)ONCC=O → CC(C)=O.N=CC=O: 102, -148
CC[C@@H](O)[C@@H](C)C(C)(C)O → CC(C)=O.CCC(O)CC: 377, 44
CC(C)(O)C(=C=N)C#CN → CC(C)=O.N=C=C=C=CN: 208, 76
CC(C)(O)C(=C=N)C#CN → CC(C)=O.N=C=CC#CN: 301, 54